Easiest reactions found, calculated (gas phase, electronic energies; reactants and products apart)

reaction, barrier, reaction energy (kcal/mol)
C=C1N(O)P1OC>>C=C=NP(O)OC,34.0 ± 0.5,-74.7 ± 0.5
C=C1N(O)P1OC>>COP1=C(C)[N+]=1[O-],36.7 ± 0.5,-8.2 ± 0.5
C=C1N(O)P1OC>>COP1N=C1CO,42.4 ± 2.1,-45.8 ± 0.5
C=C1N(O)P1OC>>C=C(N=O)POC,42.9 ± 2.1,-0.3 ± 0.5
C=C1N(O)P1OC>>C=C/[N+]([O-])=P\OC,59.0 ± 0.5,-9.4 ± 0.5
C=C(Br)C(=C)C(=N)S>>C=C1C(=N)SC1(C)Br,44.1 ± 2.1,-8.0 ± 0.6
C=C(Br)C(=C)C(=N)S>>C/C(Br)=C1\CSC1=N,48.3 ± 2.1,-8.3 ± 0.6
C=C(Br)C(=C)C(=N)S>>C=C(Br)C1(C)SC1=N,48.6 ± 2.1,2.7 ± 0.6
C=C(Br)C(=C)C(=N)S>>C=C(Br)C(=C)C#N.S,57.1 ± 0.6,5.0 ± 0.6
C=C(Br)C(=C)C(=N)S>>C=C(Br)C1(C)N=C1S,66.6 ± 2.1,19.4 ± 0.6
C=C(Br)C(=C)C(=N)S>>C=CC(=C)Br.N=C=S,70.6 ± 0.7,4.4 ± 0.6
CS/C=C\O.c1ccoc1>>CS[C@@H](C=O)[C@H]1C=COC1,37.8 ± 0.7,-9.7 ± 0.7